Easiest computed reactions found for C=C=CC(F)F, by partner (gas phase, no zero-point energy; reactants and products apart; ±3 kJ/mol)

| partner | products | barrier (kJ/mol) | reaction energy (kJ/mol) |
|---|---|---|---|
| methylborane | CB/C(C)=C\C(F)F | -13 | -204 |
| formaldehyde oxide | C=C1OOCC1C(F)F | 3 | -335 |
| methylenetrimethylphosphorane | C=C1CP(C)(C)(C)C1C(F)F | 44 | -114 |
| hydroxyborane | C=CC(BO)C(F)F | 65 | -191 |
| dimethylamine | [CH2-]/C(=C\C(F)F)[NH+](C)C | 74 | 49 |
| isoprene | C=C1CC(C)=CCC1C(F)F | 104 | -238 |
| ammonia | [CH2-]/C([NH3+])=C\C(F)F | 118 | 100 |
| boron trifluoride | C=C(F)C(B(F)F)C(F)F | 141 | 31 |
| hydrogen chloride | C#CCC(F)F.Cl | 155 | 0 |
| hydrogen fluoride | C/C(F)=C/C(F)F | 194 | -119 |